Easiest reactions found, calculated (gas phase, electronic energies; products apart; closed-shell steps only; from a machine-learned potential)

reaction, barrier, reaction energy (kJ/mol)
CCC(C)(C)CC >> C.C=C.C=C(C)C  463 ± 8  186 ± 1
CCC(C)(C)CC >> C=C.CCC(C)C  468 ± 2  110 ± 1
CCC(C)(C)CC >> CC.CC=C(C)C  470 ± 1  86 ± 1
CCC(C)(C)CC >> CC1(C)CCCC1.[H][H]  495 ± 8  86 ± 1
CCC(C)(C)CC >> CCC(C)C(C)C  547 ± 1  5 ± 1
CCC(C)(C)CC(C)=O >> CCC(C)(C)/C=C(/C)O  302 ± 2  48 ± 2
CCC(C)(C)CC(C)=O >> CCC(C)(C)[C@@H]1O[C@H]1C  362 ± 8  96 ± 2
CCC(C)(C)CCO >> C=CC(C)(C)CC.O  296 ± 1  43 ± 1
CCC(C)(C)CCO >> C=O.CCC(C)(C)C  381 ± 1  70 ± 1
CCC(C)(C)CCO >> CCC(C)(C)CC=O.[H][H]  383 ± 1  98 ± 1
CCC(C)(C)CCO >> CC=C(C)C.CCO  472 ± 1  83 ± 1
CCC(C)(C)CCO >> CC(C)C(C)CCO  533 ± 8  4 ± 1
CCC(C)(C)C(=O)OC >> C=C.COC(O)=C(C)C  295 ± 2  229 ± 2
CCC(C)(C)C(=O)OC >> C=O.CCC(C)(C)[C]O  444 ± 2  366 ± 2